Isomers by computed energy, kcal/mol (gas phase, no zero-point energy; best shapes found)

C[Si@H]1N=N[C@@H](C=O)O1  0.0
C[SiH]1N=NC(=O)CO1  3.4 ± 0.6
C/[SiH]=N\N=C(/O)C=O  39.5 ± 0.6
C[SiH2]/N=N\C(=O)C=O  47.4 ± 0.6

CCOC(=O)/C(C)=C\S  0.0
CCOC(=O)/C(C)=C/S  0.1 ± 0.6
CCOC(=O)C(C)C=S  4.8 ± 0.6
CCO/C(O)=C(\C)C=S  8.9 ± 0.6
CCOC1OSC=C1C  29.6 ± 0.6

O=C1N=CSSN1Cl  0.0
O=C(N=S)/N=C\SCl  6.4 ± 2.1
[C-]#[N+]C(=O)N(Cl)SS  17.6 ± 0.6
O=C(/N=C\[S-])[N+](=S)Cl  37.3 ± 2.1

CC1CC(N=O)=C(Cl)N1N  0.0
C[C@H]1C[C@@H](N=O)[C@]2(Cl)NN12  16.2 ± 0.7
CC1C=C([N-]O)C(Cl)=[N+]1N  25.2 ± 0.7

CCCCC(C)=C(C)C  0.0
CCC/C=C(\C)C(C)C  0.2 ± 0.4
C=C(C)C(C)CCCC  0.8 ± 0.4
C=C(CCCC)C(C)C  2.0 ± 0.4
C=CCC(C)CCCC  3.4 ± 0.4
CCCC[C@]1(C)C[C@H]1C  7.1 ± 0.4

CC1COP(C)S1  0.0
CP1OCCCS1  0.8 ± 0.5
C=C(C)SP(C)O  6.1 ± 0.5
C=CCOP(C)S  18.1 ± 0.5
C=POCC(C)S  32.3 ± 0.5

[O-]CC(Cl)c1cccs1  0.0
OC[C-](Cl)c1cccs1  7.2 ± 0.6
OCC(Cl)c1[c-]ccs1  11.7 ± 0.6
OCC(Cl)c1cc[c-]s1  12.7 ± 0.6
[S-]/C=C\C=C1\OCC1Cl  18.9 ± 0.6
OCC(Cl)c1c[c-]cs1  22.1 ± 0.6
Cl[C@H]1CO[C@@H]2[CH-]C=C1S2  40.9 ± 0.7

C=C1C(=S)CC1SN  0.0
C=C1C(S)=CC1SN  5.4 ± 0.6
CC1=C2CC1SNS2  41.2 ± 0.6

CC(SN)=C1CC1  0.0
CC(=S=N)C1CC1  8.0 ± 0.5
CC([NH2+][S-])=C1CC1  18.8 ± 0.5

CSC(=O)O  0.0
CC(=O)SO  20.1 ± 0.3
C=C(O)SO  41.3 ± 0.4